Computed reactant, transition state and product (gas phase, electronic energies; ±1 kcal/mol)

S[C@@H]1C=C[C@@H](Oc2ccccc2)C=C1 → O=C1C=CC=C[C@@H]1[C@H]1C=CC=C[C@@H]1S ([3,3] sigmatropic shift)

Reactant (Å):
C -0.436 -2.219 0.259
C 0.338 -1.657 1.187
C -0.007 -0.389 1.899
C -1.344 0.151 1.506
C -2.122 -0.409 0.581
C -1.759 -1.658 -0.150
O 1.032 0.607 1.718
C 1.223 1.033 0.422
C 2.138 0.378 -0.398
C 2.356 0.837 -1.692
C 1.668 1.947 -2.169
C 0.768 2.607 -1.340
C 0.544 2.154 -0.044
S -3.007 -2.979 0.134
H -0.125 -3.131 -0.233
H 1.290 -2.106 1.442
H 0.020 -0.554 2.976
H -1.663 1.054 2.011
H -3.079 0.034 0.337
H -1.753 -1.479 -1.227
H 2.675 -0.475 -0.012
H 3.067 0.327 -2.327
H 1.840 2.302 -3.175
H 0.240 3.480 -1.699
H -0.144 2.665 0.614
H -3.966 -2.446 -0.633

Transition state (Å), 24.2 kcal/mol above it:
C 0.197 -1.529 0.226
C 0.487 -1.546 1.589
C -0.152 -0.669 2.441
C -1.249 0.124 1.986
C -1.664 0.053 0.701
C -1.063 -0.902 -0.265
O 1.475 1.064 1.674
C 1.211 1.038 0.455
C 1.751 0.005 -0.411
C 1.558 0.068 -1.804
C 0.708 1.007 -2.344
C 0.089 1.977 -1.512
C 0.297 1.982 -0.160
S -2.243 -2.285 -0.631
H 0.640 -2.270 -0.425
H 1.321 -2.132 1.950
H 0.144 -0.615 3.478
H -1.721 0.809 2.674
H -2.499 0.646 0.356
H -0.885 -0.422 -1.233
H 2.540 -0.605 0.004
H 2.053 -0.648 -2.446
H 0.540 1.037 -3.412
H -0.556 2.721 -1.961
H -0.141 2.732 0.482
H -3.044 -1.569 -1.428

Product (Å), at 6.5 kcal/mol:
C 0.361 -1.227 0.126
C 0.511 -1.512 1.588
C -0.295 -0.945 2.497
C -1.379 -0.067 2.085
C -1.739 0.012 0.795
C -1.072 -0.830 -0.244
O 1.601 1.360 1.509
C 1.178 1.169 0.385
C 1.420 -0.147 -0.329
C 1.410 -0.039 -1.820
C 0.890 1.026 -2.448
C 0.343 2.145 -1.694
C 0.432 2.203 -0.350
S -2.010 -2.398 -0.489
H 0.621 -2.122 -0.445
H 1.349 -2.122 1.899
H -0.130 -1.114 3.553
H -1.896 0.515 2.834
H -2.560 0.643 0.483
H -1.066 -0.322 -1.206
H 2.384 -0.520 0.020
H 1.792 -0.880 -2.385
H 0.865 1.067 -3.529
H -0.127 2.951 -2.239
H 0.072 3.048 0.220
H -3.166 -1.817 -0.830

Bond lengths, start to saddle to product (Å; atoms in order): C3–O7 1.45, 2.50, 3.14; C1–C9 3.72, 2.28, 1.58